Loss of formaldehyde, calculated (electronic energies, gas phase; products apart; closed-shell steps only; machine-learned potential)

(reaction energy, barrier; kJ/mol)
CN(N)COCN>>C=O.CN(N)CN  72 ± 2  201 ± 2
CCC(C)(C)C1CO1>>C/C=C(/C)CC.C=O  35 ± 1  320 ± 1
CCC(P)C(=O)SCOC>>C=O.CCC(P)C(=O)SC  38 ± 3  354 ± 3
CCC(P)C(=O)SCOC>>C=O.CCC(P)C(=S)OC  102 ± 3  371 ± 3
CC1(C)C(O)=CC1CO>>C=O.CC1(C)CC=C1O  82 ± 2  387 ± 2
C=C(O)[C@H](/C=C\O)[C@H](C)CO>>C=C(O)C(/C=C\O)CC.C=O  94 ± 2  409 ± 2